Lowest calculated barriers found (gas phase, no zero-point energy; reactants and products apart; closed-shell steps only; from a machine-learned potential)

C=C1N2NC12C.CC(C=O)NS

| product | barrier (eV) | reaction energy (eV) |
|---|---|---|
| C/C(=C\O[C@]1(C)N2N[C@@]21C)NS | 1.45 ± 0.04 | -1.04 ± 0.04 |

CBN/C=C/CCCC

| product | barrier (eV) | reaction energy (eV) |
|---|---|---|
| C=CC.C=CCNBC | 2.81 ± 0.03 | +1.25 ± 0.03 |
| CBN=CCCCCC | 3.46 ± 0.03 | +0.35 ± 0.03 |

CC[C@]1(C)N[C@@H]1O

| product | barrier (eV) | reaction energy (eV) |
|---|---|---|
| CCC(C)(N)C=O | 1.78 ± 0.02 | -0.77 ± 0.02 |
| CCC(C)C(=N)O | 2.77 ± 0.09 | -1.19 ± 0.02 |
| CCC(C)/N=C/O | 2.78 ± 0.02 | -0.84 ± 0.02 |
| CCC(C)(O)C=N | 2.86 ± 0.02 | -0.66 ± 0.02 |
| CCC1(C)C=N1.O | 2.97 ± 0.02 | +1.02 ± 0.02 |
| C=C(CC)C(N)O | 2.97 ± 0.02 | -0.40 ± 0.02 |
| CCC(=N)C(C)O | 3.16 ± 0.02 | -0.70 ± 0.02 |
| CC/C(C)=N\CO | 3.23 ± 0.02 | -0.38 ± 0.02 |

CN[C@](O)(F)[C@H](C)F

| product | barrier (eV) | reaction energy (eV) |
|---|---|---|
| CNC(=O)C(C)F.F | 1.17 ± 0.02 | -0.23 ± 0.02 |
| C/N=C(\O)C(C)F.F | 1.50 ± 0.02 | +0.58 ± 0.02 |
| CC(F)C(=O)F.CN | 1.51 ± 0.02 | +0.52 ± 0.02 |
| C/N=C(\F)C(C)F.O | 2.78 ± 0.02 | +0.71 ± 0.02 |
| C/N=C(/F)C(C)F.O | 2.89 ± 0.02 | +0.86 ± 0.02 |
| CC(F)C(=N)O.CF | 3.99 ± 0.02 | +0.69 ± 0.02 |

C=C1CC(N(S)CC)O1

| product | barrier (eV) | reaction energy (eV) |
|---|---|---|
| C=C1C=CO1.CCNS | 3.02 ± 0.03 | +1.55 ± 0.03 |
| C=C(CC=O)N(S)CC | 3.27 ± 0.03 | -0.44 ± 0.03 |
| C=CCC(=O)N(S)CC | 3.95 ± 0.03 | -1.19 ± 0.03 |

C#CO[C@H](O)[C@]1(C)CCO1

| product | barrier (eV) | reaction energy (eV) |
|---|---|---|
| C=C=O.CC1(C=O)CCO1 | 0.94 ± 0.02 | -0.78 ± 0.02 |
| C#CO.CC1(C=O)CCO1 | 1.88 ± 0.02 | +0.68 ± 0.02 |
| C#COC(O)C(=C)C.C=O | 2.91 ± 0.09 | +0.67 ± 0.02 |
| C#COC(O)C(C)=O.C=C | 3.01 ± 0.02 | +0.35 ± 0.02 |

O=C=NCCC=S

| product | barrier (eV) | reaction energy (eV) |
|---|---|---|
| C=CSC(=O)N=C | 1.59 ± 0.02 | +0.54 ± 0.02 |
| O=C1N=CCCS1 | 2.15 ± 0.02 | -0.34 ± 0.02 |
| O=C1NCC=CS1 | 2.44 ± 0.02 | -0.59 ± 0.02 |
| [O-]C12C3CCN1[S+]32 | 2.50 ± 0.09 | +0.99 ± 0.02 |
| C=CC=S.N#CO | 2.54 ± 0.02 | +1.60 ± 0.02 |
| O=C=NC/C=C/S | 2.60 ± 0.02 | +0.04 ± 0.02 |
| C=CC=S.N=C=O | 3.06 ± 0.02 | +0.53 ± 0.02 |

C=NCC(=O)C(=C)OC=O

| product | barrier (eV) | reaction energy (eV) |
|---|---|---|
| C=NCCC(=C=O)OC=O | 1.96 ± 0.03 | +0.42 ± 0.03 |
| C=C(OC=O)C1C=NCO1 | 2.45 ± 0.03 | -0.20 ± 0.03 |
| C=NCC(=O)C(=O)CC=O | 2.45 ± 0.03 | -0.02 ± 0.03 |
| C#CC(=O)CN=C.O=CO | 2.65 ± 0.03 | +1.28 ± 0.03 |
| CC1(OC=O)C=NCC1=O | 2.95 ± 0.09 | -1.11 ± 0.03 |